Computed barriers and reaction energies (gas phase, no zero-point energy; reactants and products apart; ±0.03 eV)

C[C@@H]([C@@H]1CS1)[SH:3].S=[C:1](C1CC1)[Cl:2]>>C[C@@H]([C@@H]1CS1)[S:3][C:1](=S)C1CC1.[ClH:2]
broken C1–Cl2, S3–H4; formed C1–S3, Cl2–H4
ΔE = -0.33 eV; barrier 1.30 eV


C[C@H:4]1C(=[CH2:1])SCO[C@H:2]1[OH:3]>>C/[CH:4]=C(/SCO[CH:2]=[O:3])[CH3:1]
broken C2–C4, O3–H5; formed C1–H5
ΔE = -0.15 eV; barrier 1.67 eV

C=C1SC[O:1][C@@H:2]([OH:3])[C@H]1C>>C=C(SC[OH:1])C(C)[CH:2]=[O:3]
broken O1–C2, O3–H4; formed O1–H4
ΔE = 0.37 eV; barrier 2.15 eV

C=C1[S:1]CO[C@@H](O)[C@H:2]1C>>C=C1[SH+:1]COC(O)[C-:2]1C
broken C2–H3; formed S1–H3
ΔE = 3.11 eV; barrier 3.41 eV

C=C1SCO[C@@H:1]([OH:2])[C@H:3]1C>>C=C(SCO[CH:1]=[O:2])[CH2:3]C
broken C1–C3, O2–H4; formed C3–H4
ΔE = -0.03 eV; barrier 3.64 eV